Calculated reactions, lowest barriers found (electronic energies, gas phase; closed-shell steps only; machine-learned potential, ±0.8 kcal/mol)

**C=CS(=O)(=O)CCOC(C)=O**

| product | reaction energy (kcal/mol) | barrier (kcal/mol) |
|---|---|---|
| C=CS1(=O)=CCOC(C)(O)O1 | 55.9 | 58.1 |
| C=CS(=O)(O)=CCOC(C)=O | 40.4 | 64.8 |
| C=C=S(=O)(O)CCOC(C)=O | 56.4 | 66.5 |
| C=CS(=O)(=O)CCOC(=C)O | 26.8 | 76.3 |
| CC(=O)OC1CCS(=O)(=O)C1 | -22.3 | 99.3 |